Computed reactions and their energies (gas phase, electronic energies; products apart; closed-shell steps only; ±0.6 kcal/mol)

Start: C[Si](C)(C)C1COO1

| product | reaction energy (kcal/mol) | kind |
|---|---|---|
| C=O.C[Si](C)(C)C=O | -49.9 | retro-[2+2] cycloaddition |
| C[Si](C)(C)/C=C/OO | -15.6 |  |

Start: C[BH2-][O+]1CC1C(C)=N

| product | reaction energy (kcal/mol) | kind |
|---|---|---|
| CBOC(C)C(C)=N | -66.4 |  |
| CBOCCC(C)=N | -65.2 |  |
| BOCC(C)C(C)=N | -54.0 |  |

Start: C/C=C(/CC)CF

| product | reaction energy (kcal/mol) | kind |
|---|---|---|
| C=CC(=C)CC.F | +8.8 | loss of hydrogen fluoride |
| C=C(CC)C(C)F | -3.5 | [1,3] shift of a group |
| C/C=C/CF.C=C | +26.3 | loss of ethylene |

Start: C/C=C1\C2=C(O)CCC1CO2

| product | reaction energy (kcal/mol) | kind |
|---|---|---|
| C/C=C1/[C@H]2CCC(=O)[C@@H]1OC2 | -42.9 |  |
| C=CC1=C2OC[C@H]1CC[C@H]2O | +2.6 | [1,5] hydrogen shift |
| CCC1=C2OCC1CC=C2O | +13.0 | [1,5] hydrogen shift |
| C/C=C1\C(=C=O)OCC1CC | -14.7 |  |

Start: [BH3-]/[O+]=C(/C)OC(=O)CO

| product | reaction energy (kcal/mol) | kind |
|---|---|---|
| BOC(C)=O.O=CCO | -18.0 |  |
| BOC1(C)OCC(=O)O1.[H][H] | -15.7 | loss of hydrogen |
| BO[C@@]1(C)O[C@H](CO)O1 | -9.4 |  |
| [BH3-]OC(=C)/[O+]=C(\O)CO | +37.7 | [1,5] hydrogen shift |
| [BH3-]/[O+]=C(/C)O/C(O)=C\O | +19.1 | [1,3] hydrogen shift |

Start: CP1CC(CN)ON1

| product | reaction energy (kcal/mol) | kind |
|---|---|---|
| CP1CC(N)CON1 | +1.5 |  |
| C/P=N\OC(C)CN | +16.1 |  |